[R]C1NC1C1CCC1 (ring opening): calculated barriers for 5 substituents R (gas phase, electronic energies; lowest routes found; ±0.04 eV)

R = 4-pyridyl: c1cc([C@@H]2N[C@H]2C2CCC2)ccn1 → C(=[NH+]\[CH-]c1ccncc1)/C1CCC1

| R | barrier relative to R = H (eV) | reaction energy (eV) |
|---|---|---|
| H | 0.00 | 1.02 |
| dimethylphosphino | 0.01 | 0.70 |
| 2-thienyl | -0.45 | 0.68 |
| methylsulfonyl | -0.13 | 0.57 |
| 4-pyridyl | -0.33 | 0.68 |
(R = H: 2.05 eV)